Isomers, calculated energies in kcal/mol (electronic energies, gas phase; best shapes found; ±0.6 kcal/mol)

| isomer | energy |
|---|---|
| O=CO[C@@H](C=O)[C@H]1CC=NN1 | 0.0 |
| O=C[C@@H]1O[C@@H](O)N2N=CC[C@H]12 | 1.9 |
| O=CO[C@H]1CO[C@@H]2C[C@H]1N=N2 | 3.7 |
| O=C[C@@H]1O[C@@H](O)[C@@H]2C[C@H]1N=N2 | 10.9 |
| O=CO[C@@H](C=O)[C@H]1C=C[N-][NH2+]1 | 35.7 |

| isomer | energy |
|---|---|
| S[C@H]1CN(Cl)P[C@@H]1S | 0.0 |
| SP[C@@H]1[C@@H](S)CN1Cl | 11.1 |
| CN(Cl)C(C=S)PS | 12.7 |
| S=CCN(Cl)CPS | 13.8 |

| isomer | energy |
|---|---|
| C=C=CC/C=P/C | 0.0 |
| C=C=CC/C=P\C | 1.0 |
| C#CC(C)/C=P/C | 1.3 |
| C#C[C@@H]1C[C@@H]1PC | 6.5 |
| C/P=C/CC1C=C1 | 21.5 |

| isomer | energy |
|---|---|
| C/C(F)=C(\Br)C(N)=O | 0.0 |
| C/C(F)=C(/N)C(=O)Br | 5.8 |
| C/C(F)=C(\Br)C(=N)O | 12.6 |
| CC(N)(F)C(Br)=C=O | 16.0 |
| CC1(F)OC(N)=C1Br | 27.7 |